Computed reactions, easiest found (gas phase, electronic energies; products apart; machine-learned potential, ±2 kJ/mol)

COC(=O)[SiH](O)P
1. CO[SiH](O)P.[C-]#[O+]; barrier 132 kJ/mol, energy change -61 kJ/mol
2. COC(=O)[SiH]=O.P; barrier 279 kJ/mol, energy change 221 kJ/mol